Easiest reactions found, calculated (gas phase, electronic energies; reactants and products apart; closed-shell steps only; from a machine-learned potential)

Reactions of C=C(CO)C(=O)C1=CCC1

| product | barrier (kcal/mol) | reaction energy (kcal/mol) | kind |
|---|---|---|---|
| C=CC(=C)C(=O)C(=C)CO | 38.7 ± 0.4 | -4.7 ± 0.4 | ring opening |
| C=C=C(O)C1=CCC1.C=O | 52.8 ± 0.4 | +45.7 ± 0.4 | loss of formaldehyde |
| C=C1COC2(CCC2)C1=O | 61.8 ± 0.4 | -12.3 ± 0.4 |  |
| C=CC(=O)C1=CCC1.C=O | 95.0 ± 0.4 | +21.4 ± 0.4 | loss of formaldehyde |

Reactions of C=C(C)C(C)SC#CC

| product | barrier (kcal/mol) | reaction energy (kcal/mol) | kind |
|---|---|---|---|
| C/C=C(/C)CC(C)=C=S | 21.5 ± 0.6 | -12.3 ± 0.6 | [3,3] sigmatropic shift |
| C/C=C(\C)CC(C)=C=S | 22.0 ± 0.6 | -12.4 ± 0.6 | [3,3] sigmatropic shift |
| C=CC(=C)C.CC=C=S | 41.5 ± 0.6 | +11.4 ± 0.6 |  |

Reactions of O=C(O)CC(=O)OC(F)(F)F

| product | barrier (kcal/mol) | reaction energy (kcal/mol) | kind |
|---|---|---|---|
| C=C(O)OC(F)(F)F.O=C=O | 35.4 ± 0.8 | +14.6 ± 0.8 | loss of carbon dioxide |
| O=C(F)F.O=C(O)CC(=O)F | 45.8 ± 0.8 | +8.1 ± 0.8 |  |
| O=C=CC(=O)O.OC(F)(F)F | 53.8 ± 0.8 | +21.7 ± 0.8 |  |
| O=C(C=C(O)O)OC(F)(F)F | 65.1 ± 0.8 | +7.8 ± 0.8 | [1,3] hydrogen shift |
| O=C(O)/C=C(/O)OC(F)(F)F | 68.5 ± 0.8 | +19.5 ± 0.8 | [1,3] hydrogen shift |
| O=C(O)/C=C(\O)OC(F)(F)F | 69.2 ± 0.8 | +7.3 ± 0.8 | [1,3] hydrogen shift |
| O.O=C=CC(=O)OC(F)(F)F | 71.5 ± 0.8 | +29.8 ± 0.8 | loss of water |
| CC(=O)OC(F)(F)F.O=C=O | 73.0 ± 0.8 | -10.0 ± 0.8 | loss of carbon dioxide |

Reactions of C[C@@H]1C=N[C@@H]1F.O=C1[C@H]2S[C@@H]12

| product | barrier (kcal/mol) | reaction energy (kcal/mol) | kind |
|---|---|---|---|
| C[C@H]1C(F)=N[C@@H]1O[C@H]1[C@H]2S[C@@H]12 | 45.7 ± 0.8 | -20.0 ± 0.8 | addition |

Reactions of C=CP(C)C(=O)OC(C)OC

| product | barrier (kcal/mol) | reaction energy (kcal/mol) | kind |
|---|---|---|---|
| C=CP(C)C(=O)OC.CC=O | 55.6 ± 0.8 | +12.7 ± 0.8 | loss of acetaldehyde |
| C=COC(=O)P(C)C=C.CO | 77.3 ± 0.8 | +27.2 ± 0.8 | loss of methanol |

Reactions of CC1OB1C(=O)Cl

| product | barrier (kcal/mol) | reaction energy (kcal/mol) | kind |
|---|---|---|---|
| CC1O[B-]1(Cl)C#[O+] | 3.6 ± 0.5 | -18.5 ± 0.5 | [1,2] shift of a group |
| CC1=[O+][BH-]1C(=O)Cl | 56.8 ± 0.5 | +11.0 ± 0.5 | [1,2] hydrogen shift |

Reactions of C/C=C/CC(C)(S)Br

| product | barrier (kcal/mol) | reaction energy (kcal/mol) | kind |
|---|---|---|---|
| Br.C/C=C/CC(C)=S | 35.5 ± 0.6 | +15.8 ± 0.6 | loss of hydrogen bromide |
| Br.C=C(S)C/C=C/C | 36.5 ± 0.6 | +19.2 ± 0.6 | loss of hydrogen bromide |
| Br.C/C=C/C=C(\C)S | 38.7 ± 0.6 | +14.8 ± 0.6 | loss of hydrogen bromide |
| C=CCC.CC(=S)Br | 45.4 ± 0.6 | +21.9 ± 0.6 |  |
| C[C@@H]1CC[C@@](C)(Br)S1 | 55.2 ± 0.6 | -20.0 ± 0.6 |  |
| CC[C@@H]1C[C@](C)(Br)S1 | 55.7 ± 2.1 | -4.9 ± 0.6 |  |
| C/C=C/C.CC(=S)Br | 78.0 ± 0.6 | +19.4 ± 0.6 |  |
| C.C/C=C/CC(=S)Br | 89.6 ± 2.1 | +17.6 ± 0.6 | loss of methane |

Reactions of C=CC(C)(N)OCC#N

| product | barrier (kcal/mol) | reaction energy (kcal/mol) | kind |
|---|---|---|---|
| C/C=C(\C)N.N#CC=O | 38.2 ± 0.6 | +12.4 ± 0.6 |  |
| C/C(N)=C\CC#N.C=O | 53.7 ± 0.6 | +8.0 ± 0.6 | loss of formaldehyde |
| C=CC1(C)NC(=N)CO1 | 64.6 ± 0.7 | -7.5 ± 0.6 |  |
| C=C.CC(=N)OCC#N | 95.1 ± 0.6 | +10.5 ± 0.6 | loss of ethylene |